Lowest calculated barriers found (gas phase, electronic energies; products apart; from a machine-learned potential)

Start: CC/C=C/C1(O)C=C1[SiH3]

| product | barrier (kJ/mol) | reaction energy (kJ/mol) |
|---|---|---|
| CCC/C=C(/O)C=C=[SiH2] | 143 ± 3 | -12 ± 3 |
| CCC1C=C(O)C=C1[SiH3] | 143 ± 9 | -197 ± 3 |
| C=C([SiH3])C(=O)/C=C/CC | 149 ± 3 | -162 ± 3 |
| CCC[C@H]1O[C@@]12C=C2[SiH3] | 313 ± 3 | 78 ± 3 |

* * *

Start: O=C1[C@H]2NO[C@H]([SiH3])N12

| product | barrier (kJ/mol) | reaction energy (kJ/mol) |
|---|---|---|
| N=CN=C=O.O=C[SiH3] | 80 ± 2 | -222 ± 2 |
| [C-]#[O+].[SiH3]C1N=CNO1 | 104 ± 2 | -110 ± 2 |

* * *

Start: CSC[C@H]1N[C@H]1O

| product | barrier (kJ/mol) | reaction energy (kJ/mol) |
|---|---|---|
| CSCC(N)C=O | 173 ± 2 | -72 ± 2 |
| CSC[CH-]/[NH+]=C\O | 227 ± 2 | 100 ± 2 |

* * *

Start: C/C(OP)=C(\C#N)N(C)C

| product | barrier (kJ/mol) | reaction energy (kJ/mol) |
|---|---|---|
| C/C(=[O+]/[PH-])C(C#N)N(C)C | 192 ± 3 | 145 ± 3 |
| CC(O[PH-])C(C#N)=[N+](C)C | 204 ± 9 | 148 ± 9 |
| CN(C)C(=C=N)C1(C)OP1 | 296 ± 3 | 129 ± 3 |
| C=NC.CC(=C=C=N)OP | 329 ± 3 | 218 ± 3 |
| CN(C)C1=C=NC1(C)OP | 343 ± 3 | 288 ± 3 |
| C=C=C(C#N)N(C)C.OP | 356 ± 3 | 148 ± 3 |